Computed reactions, easiest found (gas phase, electronic energies; relative to separate molecules; ±0.9 kcal/mol)

Start: Cc1cc(=S)n(Br)s1.O=C[SiH]1CO1
→ CC1=C[C@@H](S[Si@]2(C=O)CO2)N(Br)S1: ΔE -32 kcal/mol, barrier 15 kcal/mol  (addition)
→ C/C1=C/C(=S)CO[SiH](C=O)N(Br)S1: ΔE -46 kcal/mol, barrier 24 kcal/mol
→ C=C1SN(Br)C(=S)[C@@H]1[C@@H](O)[Si@@H]1CO1: ΔE -12 kcal/mol, barrier 27 kcal/mol  (addition)